Calculated reactions, lowest barriers found (electronic energies, gas phase; products apart; closed-shell steps only; machine-learned potential, ±0.6 kcal/mol)

Start: C=CCCC(CCl)(OC)OC

| product | barrier (kcal/mol) | reaction energy (kcal/mol) | kind |
|---|---|---|---|
| C=CCC/C(=C/Cl)OC.CO | 69.2 | +23.0 | loss of methanol |
| C=CC/C=C(/CCl)OC.CO | 70.4 | +21.1 | loss of methanol |
| C=CCC/C(=C\Cl)OC.CO | 71.3 | +19.3 | loss of methanol |
| C=CCCC(CCl)OC.C=O | 82.0 | +15.9 | loss of formaldehyde |
| CC/C=C\CC(O)(CCl)OC | 94.2 | -16.3 |  |

---

Start: C#CC(CS)(OC)OC

| product | barrier (kcal/mol) | reaction energy (kcal/mol) | kind |
|---|---|---|---|
| C=C=C(CS)OC.C=O | 44.6 | +10.6 | loss of formaldehyde |
| C=C=C(OC)OC.C=S | 47.0 | +28.8 |  |
| COC1(OC)C=CSC1 | 56.6 | -35.9 |  |
| COC=C=C(CS)OC | 61.7 | -0.1 | [1,3] shift of a group |

---

Start: COC(C)(OC)SC

| product | barrier (kcal/mol) | reaction energy (kcal/mol) | kind |
|---|---|---|---|
| C=C(OC)SC.CO | 62.1 | +21.2 | loss of methanol |
| COC.CSC(C)=O | 76.1 | -0.8 |  |
| COC.COC(C)=S | 77.4 | +12.9 |  |
| COSC(C)(C)OC | 82.2 | +10.7 |  |

---

Start: COC(CCC#N)(OC)c1ccc(N)cc1

| product | barrier (kcal/mol) | reaction energy (kcal/mol) | kind |
|---|---|---|---|
| C=O.CO/C(CCC#N)=C1/C=CC(N)=CC1 | 70.5 | +49.1 | loss of formaldehyde |